Calculated start, saddle point and product (gas phase, no zero-point energy; ±0.7 kcal/mol)

C/C=N\CC(N)(O)OC=N → C/C=N\CC(N)=O.NC=O

Start (Å)
C -3.14 1.25 -0.37
C -1.80 1.72 -0.86
N -0.66 1.31 -0.48
C -0.60 0.29 0.55
C 0.79 -0.31 0.60
N 1.77 0.71 0.67
O 0.83 -1.18 1.67
O 0.88 -1.10 -0.66
C 1.95 -1.85 -0.83
N 2.88 -1.98 0.03
H -3.12 1.00 0.69
H -3.89 2.03 -0.53
H -3.46 0.37 -0.92
H -1.80 2.48 -1.63
H -0.79 0.73 1.53
H -1.31 -0.53 0.38
H 2.70 0.32 0.59
H 1.60 1.38 -0.07
H 1.71 -1.59 1.65
H 1.92 -2.35 -1.80
H 3.59 -2.61 -0.31

Saddle point (Å), 8.4 kcal/mol above the start
C -3.13 1.31 -0.30
C -1.80 1.85 -0.74
N -0.65 1.45 -0.37
C -0.58 0.35 0.57
C 0.83 -0.13 0.73
N 1.80 0.77 0.47
O 1.02 -1.05 1.63
O 0.86 -1.23 -0.90
C 1.84 -2.04 -0.87
N 2.66 -2.17 0.14
H -3.11 0.98 0.74
H -3.90 2.06 -0.42
H -3.40 0.44 -0.91
H -1.81 2.66 -1.46
H -0.91 0.67 1.56
H -1.18 -0.51 0.27
H 2.74 0.41 0.51
H 1.57 1.41 -0.27
H 1.86 -1.58 1.30
H 1.97 -2.66 -1.77
H 3.35 -2.88 -0.02

Product (Å), -26.2 kcal/mol from the start
C -2.35 1.06 -0.87
C -1.32 2.13 -0.67
N -0.23 2.01 -0.02
C 0.04 0.72 0.58
C 1.48 0.59 1.02
N 2.20 1.72 0.99
O 1.94 -0.49 1.40
O -0.53 -2.01 -1.17
C 0.11 -2.97 -0.78
N 1.06 -2.95 0.17
H -2.78 0.76 0.09
H -3.16 1.41 -1.51
H -1.91 0.16 -1.31
H -1.51 3.10 -1.11
H -0.57 0.58 1.48
H -0.17 -0.12 -0.08
H 3.17 1.69 1.23
H 1.77 2.54 0.60
H 1.32 -2.08 0.63
H -0.07 -3.98 -1.19
H 1.53 -3.80 0.41

Changing bonds at start, saddle and product (Å; atoms numbered as listed): C5–O8 1.49, 1.97, 3.95; O7–H19 0.97, 1.05, 1.87; N10–H19 2.04, 1.52, 1.02


CB(C)C#CC(C)Br → CC=C=C(Br)B(C)C ([1,3] shift of a group)

Start (Å)
C 0.38 1.20 -2.41
B 0.11 1.42 -0.89
C 0.24 2.83 -0.24
C -0.26 0.22 -0.02
C -0.55 -0.73 0.69
C -0.86 -1.88 1.51
C 0.16 -3.00 1.37
Br -0.96 -1.34 3.41
H -0.28 0.46 -2.87
H 1.39 0.79 -2.50
H 0.36 2.12 -3.00
H 1.11 3.37 -0.62
H -0.63 3.42 -0.56
H 0.26 2.84 0.85
H -1.86 -2.23 1.30
H -0.11 -3.83 2.01
H 0.18 -3.33 0.33
H 1.15 -2.64 1.64

Saddle point (Å), 47.1 kcal/mol above the start
C 0.40 1.54 -2.21
B 0.09 1.44 -0.68
C 0.16 2.69 0.26
C -0.27 0.06 -0.15
C -0.56 -1.15 0.00
C -0.87 -2.23 0.75
C 0.14 -3.26 1.13
Br -0.52 -0.08 2.69
H -0.22 0.89 -2.83
H 1.43 1.19 -2.35
H 0.35 2.56 -2.59
H 1.07 3.26 0.07
H -0.67 3.35 -0.02
H 0.07 2.45 1.32
H -1.91 -2.42 0.96
H -0.08 -3.65 2.12
H 0.09 -4.09 0.42
H 1.14 -2.84 1.11

Product (Å), 2.7 kcal/mol from the start
C 0.53 0.95 -1.55
B 0.18 1.40 -0.09
C 0.50 2.84 0.41
C -0.49 0.37 0.87
C -0.79 -0.86 0.54
C -1.06 -2.08 0.17
C -0.10 -3.23 0.29
Br -0.91 0.90 2.68
H 0.23 -0.06 -1.82
H 1.61 1.04 -1.68
H 0.10 1.66 -2.26
H 0.99 3.47 -0.33
H -0.43 3.34 0.73
H 1.11 2.81 1.32
H -2.04 -2.27 -0.26
H -0.54 -4.02 0.91
H 0.11 -3.66 -0.69
H 0.83 -2.91 0.75

Changing bonds at start, saddle and product (Å; atoms numbered as listed): C6–Br8 1.97, 2.91, 3.90; C4–Br8 3.83, 2.86, 1.93